Calculated reactions (electronic energies, gas phase; products apart; machine-learned potential, ±0.6 kcal/mol)

C/[C:3](C[CH:2]=[CH2:1])=C(\F)[CH3:4] → C[C@:3]1(C(F)=[CH2:4])C[C@H:2]1[CH3:1] (rearrangement): broken C4–H5; formed C1–H5, C2–C3; Ea = 43.7 kcal/mol, energy change 5.4 kcal/mol

C=CC/C(C)=[C:1](\[CH3:2])[F:3] → C=CCC(C)=[C:1]=[CH2:2].[FH:3] (loss of hydrogen fluoride): broken C1–F3, C2–H4; formed F3–H4; Ea = 70.7 kcal/mol, energy change 27.5 kcal/mol

C/C([CH2:3][CH:2]=[CH2:1])=[C:4](/C)F → CC(=[CH2:3])[CH:4](C)F.[CH:1]#[CH:2] (loss of acetylene): broken C1–H5, C2–C3; formed C4–H5; Ea = 73.2 kcal/mol, energy change 39.7 kcal/mol

C/C(C[CH:2]=[CH2:1])=C(\F)[CH3:3] → CC1=C(F)[CH2:3][CH:2]([CH3:1])C1 (rearrangement): broken C3–H4; formed C1–H4, C2–C3; Ea = 89.3 kcal/mol, energy change -17.5 kcal/mol